Computed activation energies (gas phase, electronic energies; closed-shell steps only)

**Nc1ccc(CCC=O)cc1**
1. NC1=CC2C(=O)CCC2=CC1; barrier 335 ± 3 kJ/mol
2. N=C1C=CC(CCC=O)=CC1; barrier 340 ± 3 kJ/mol
3. NC1=C[C@H]2O[C@@H]3CCC2=C[C@H]13; barrier 349 ± 3 kJ/mol

---

**C#CCC(C=O)C(=C)C**
1. C=C=CO/C=C/C(=C)C; barrier 206 ± 2 kJ/mol
2. C#CCC1=C(C)COC1; barrier 283 ± 2 kJ/mol
3. C=C(C)C=C=O.C=C=C; barrier 292 ± 2 kJ/mol
4. C#CC/C=C/O.C=C=C; barrier 294 ± 2 kJ/mol
5. C#C/C=C/C(=C)C.C=O; barrier 322 ± 2 kJ/mol
6. C#CCC1COCC1=C; barrier 325 ± 9 kJ/mol
7. C=C(C)C1=COC=CC1; barrier 345 ± 2 kJ/mol

---

**N#CCC(S)C=O**
1. N#CC[C@H]1S[C@H]1O; barrier 167 ± 2 kJ/mol
2. C=C=N.O=CC=S; barrier 224 ± 2 kJ/mol
3. N=C1CC(C=O)S1; barrier 230 ± 2 kJ/mol
4. O=CC1C[C]NS1; barrier 232 ± 2 kJ/mol
5. N#CC/C(S)=C/O; barrier 285 ± 2 kJ/mol
6. C=O.N#CCC=S; barrier 309 ± 9 kJ/mol
7. N=C=CC(S)C=O; barrier 392 ± 2 kJ/mol

---

**O=CC(CCl)C1CCC1**
1. C=C(C=O)C1CCC1.Cl; barrier 253 ± 3 kJ/mol
2. CC/C=C/C(C=O)CCl; barrier 321 ± 9 kJ/mol
3. CCC/C=C(/C=O)CCl; barrier 331 ± 3 kJ/mol
4. C=C[C@H](C)[C@@H](C=O)CCl; barrier 339 ± 9 kJ/mol
5. O=C1CCCCC1CCl; barrier 427 ± 9 kJ/mol

---

**CCC(C#N)C=O**
1. CCC=C=N.[C-]#[O+]; barrier 228 ± 2 kJ/mol
2. C=C.N#C/C=C/O; barrier 240 ± 2 kJ/mol
3. CCC=C=NC=O; barrier 268 ± 2 kJ/mol
4. C=C.N=C=CC=O; barrier 273 ± 2 kJ/mol
5. CC/C(C#N)=C\O; barrier 279 ± 2 kJ/mol
6. C/C=C/C#N.C=O; barrier 302 ± 2 kJ/mol
7. CCC(=C=N)C=O; barrier 335 ± 2 kJ/mol

---

**CC(F)C=O**
1. C=CC=O.F; barrier 265 ± 1 kJ/mol
2. C[C@H]1O[C@@H]1F; barrier 295 ± 1 kJ/mol
3. C[C@H]1O[C@H]1F; barrier 300 ± 2 kJ/mol
4. C/C(F)=C\O; barrier 312 ± 1 kJ/mol
5. CC=C=O.F; barrier 335 ± 2 kJ/mol
6. CC(F)=C=O.[H][H]; barrier 348 ± 2 kJ/mol
7. CCC(=O)F; barrier 354 ± 2 kJ/mol
8. C=CF.C=O; barrier 357 ± 2 kJ/mol
9. C.O=C=CF; barrier 379 ± 2 kJ/mol

---

**C[Si](C)(C)CCC=O**
1. C[Si](C)(C)C/C=C/O; barrier 290 ± 2 kJ/mol
2. C=C[Si](C)(C)C.C=O; barrier 323 ± 2 kJ/mol
3. C=C=O.C[Si](C)(C)C; barrier 354 ± 2 kJ/mol
4. C=[Si](C)C.CCC=O; barrier 387 ± 2 kJ/mol

---

**O=CC(CC1CCC1)B(O)O**
1. O/C=C(/CC1CCC1)B(O)O; barrier 275 ± 3 kJ/mol
2. C=O.OB(O)/C=C/C1CCC1; barrier 284 ± 3 kJ/mol
3. C=C.C=CCC(C=O)B(O)O; barrier 319 ± 9 kJ/mol
4. CCC/C=C/C(C=O)B(O)O; barrier 398 ± 3 kJ/mol